Isomers, calculated energies in kcal/mol (gas phase, no zero-point energy; best shapes found; ±0.6 kcal/mol)

Cc1ccc[nH]c1=O < CC(=C=O)/C=C/C=N < C[C@H]1C(=O)[C@@H]2C=N[C@H]12 < C=C1C(=O)[C@H]2CN[C@@H]12 < CC(=C=O)C1C=CN1 < C[C@]1(C=O)[C@H]2C=N[C@H]21 < C=C1C(=O)[NH+]2[CH-]CC12
0, 47, 65, 70, 73, 82, 121